Lowest calculated barriers found (gas phase, electronic energies; relative to separate molecules; machine-learned potential)

Start: C#CCO.Nc1ccccc1
→ N[C@@]12C=C[C@@H](C=C1)C=C2CO: activation energy 152 ± 3 kJ/mol; ΔE -22 ± 3 kJ/mol  ([4+2] cycloaddition)
→ C=C(CO)C1C=CC=CC1=N: activation energy 155 ± 3 kJ/mol; ΔE -56 ± 3 kJ/mol  (addition)
→ NC1=C[C@H]2C=C[C@@H]1C=C2CO: activation energy 157 ± 3 kJ/mol; ΔE -33 ± 3 kJ/mol  ([4+2] cycloaddition)
→ N=C1C=CC=CC1/C=C/CO: activation energy 162 ± 3 kJ/mol; ΔE -46 ± 3 kJ/mol  (addition)


Start: Br.C#CC1CO1
→ C#CC(Br)CO: activation energy 100 ± 2 kJ/mol; ΔE -138 ± 2 kJ/mol
→ C#CC(O)CBr: activation energy 139 ± 2 kJ/mol; ΔE -139 ± 2 kJ/mol
→ C=C(Br)C1CO1: activation energy 157 ± 2 kJ/mol; ΔE -146 ± 2 kJ/mol  (addition)
→ Br/C=C/C1CO1: activation energy 177 ± 2 kJ/mol; ΔE -139 ± 2 kJ/mol  (addition)


Start: C#CC#C.C1=CCC=C1
→ C#CC1=C[C@H]2C=C[C@@H]1C2: activation energy 83 ± 2 kJ/mol; ΔE -139 ± 2 kJ/mol  ([4+2] cycloaddition)